Calculated reactions, lowest barriers found (gas phase, no zero-point energy; reactants and products apart; closed-shell steps only)

Reactant: CC1(C)S[C@H]2CC[C@]21C
Product: C=C(C)[C@]1(C)CC[C@@H]1S
Barrier: 52.0 ± 2.1 kcal/mol
Reaction energy: +5.1 ± 0.6 kcal/mol

Reactant: CC1(C)S[C@H]2CC[C@]21C
Product: CC(C)(S)C1(C)C=CC1
Barrier: 60.4 ± 2.1 kcal/mol
Reaction energy: +10.0 ± 0.6 kcal/mol

Reactant: C=C(C#N)C(C)(C)C
Product: CC1(C)CC1(C)C#N
Barrier: 79.6 ± 2.1 kcal/mol
Reaction energy: +5.5 ± 0.6 kcal/mol

Reactant: C=C(C#N)C(C)(C)C
Product: C=C(C)C.C=C=C=N
Barrier: 81.6 ± 0.6 kcal/mol
Reaction energy: +66.0 ± 0.6 kcal/mol

Reactant: C=C(C#N)C(C)(C)C
Product: C=C1[C]NCC1(C)C
Barrier: 93.9 ± 0.6 kcal/mol
Reaction energy: +38.1 ± 0.6 kcal/mol

Reactant: C=C(C#N)C(C)(C)C
Product: CC(C)(C)C1=CC1=N
Barrier: 112.5 ± 0.6 kcal/mol
Reaction energy: +46.3 ± 0.6 kcal/mol

Reactant: CPC(C)CCl
Product: C=C(C)PC.Cl
Barrier: 60.3 ± 0.4 kcal/mol
Reaction energy: +17.0 ± 0.4 kcal/mol

Reactant: CPC(C)CCl
Product: C=CC.CPCl
Barrier: 67.7 ± 0.4 kcal/mol
Reaction energy: +8.3 ± 0.4 kcal/mol

Reactant: CPC(C)CCl
Product: C.C/P=C/CCl
Barrier: 89.4 ± 2.0 kcal/mol
Reaction energy: +20.1 ± 0.4 kcal/mol

Reactant: O=[O+][O-].c1ccc(C2CCC2)nc1
Product: C1=NC(C2CCC2)=C[C@H]2OOO[C@@H]12
Barrier: 14.5 ± 0.9 kcal/mol
Reaction energy: -21.3 ± 1.0 kcal/mol

Reactant: O=[O+][O-].c1ccc(C2CCC2)nc1
Product: OOOc1ccnc(C2CCC2)c1
Barrier: 34.1 ± 2.2 kcal/mol
Reaction energy: -46.3 ± 0.9 kcal/mol

Reactant: C=C(C)c1ccccn1.S
Product: CC(C)(S)c1ccccn1
Barrier: 41.6 ± 0.8 kcal/mol
Reaction energy: -19.5 ± 0.7 kcal/mol

Reactant: C=C(C)c1ccccn1.S
Product: C=C(C)C1=NCC=CC1S
Barrier: 50.8 ± 0.8 kcal/mol
Reaction energy: +13.2 ± 0.7 kcal/mol

Reactant: C=C(C)c1ccccn1.S
Product: CC(CS)c1ccccn1
Barrier: 52.2 ± 0.7 kcal/mol
Reaction energy: -18.3 ± 0.7 kcal/mol

Reactant: C=C(C)c1ccccn1.S
Product: C=C(C)C1=CC(S)CC=N1
Barrier: 55.4 ± 0.7 kcal/mol
Reaction energy: +11.5 ± 0.7 kcal/mol

Reactant: C=C(C)c1ccccn1.S
Product: C=C(C)C1=NC(S)CC=C1
Barrier: 58.6 ± 2.1 kcal/mol
Reaction energy: +11.0 ± 0.7 kcal/mol

Reactant: C=C(C)c1ccccn1.S
Product: C=C(C)C1=CCC(S)C=N1
Barrier: 62.6 ± 0.7 kcal/mol
Reaction energy: +11.7 ± 0.7 kcal/mol

Reactant: C=C(C)c1ccccn1.S
Product: C=C(C)C1=CCC=CN1S
Barrier: 66.7 ± 0.7 kcal/mol
Reaction energy: +24.8 ± 0.7 kcal/mol

Reactant: CC/C(O)=C(/[SiH3])C(S)NC
Product: CC/C(O)=C(/[SiH3])C([S-])[NH2+]C
Barrier: 32.8 ± 0.7 kcal/mol
Reaction energy: +13.8 ± 0.7 kcal/mol

Reactant: CC/C(O)=C(/[SiH3])C(S)NC
Product: CCC(=O)[C@H]([SiH3])[C@@H](S)NC
Barrier: 52.3 ± 0.7 kcal/mol
Reaction energy: -13.8 ± 0.7 kcal/mol

Reactant: CC/C(O)=C(/[SiH3])C(S)NC
Product: C=N.CCC(O)/C([SiH3])=C\S
Barrier: 64.6 ± 0.7 kcal/mol
Reaction energy: +21.9 ± 0.7 kcal/mol

Reactant: CC(F)(Br)OC(=O)C#CCO
Product: C=C(F)Br.O=C(O)C#CCO
Barrier: 53.7 ± 0.8 kcal/mol
Reaction energy: +21.2 ± 0.8 kcal/mol

Reactant: CC(F)(Br)OC(=O)C#CCO
Product: CC(=O)Br.O=C=C=C(F)CO
Barrier: 58.3 ± 0.8 kcal/mol
Reaction energy: +8.9 ± 0.8 kcal/mol

Reactant: CC(F)(Br)OC(=O)C#CCO
Product: CC(F)(Br)OC(O)=C=C1CO1
Barrier: 63.5 ± 0.8 kcal/mol
Reaction energy: +39.4 ± 0.8 kcal/mol

Reactant: CC(F)(Br)OC(=O)C#CCO
Product: CC(F)(Br)OC(O)=C=C=CO
Barrier: 63.6 ± 0.8 kcal/mol
Reaction energy: +25.5 ± 0.8 kcal/mol

Reactant: CC(F)(Br)OC(=O)C#CCO
Product: C#CC(=O)OC(C)(F)Br.C=O
Barrier: 84.7 ± 0.8 kcal/mol
Reaction energy: +21.1 ± 0.8 kcal/mol

Reactant: CC1=NC[Si@H](Cl)[C@@]1(C)Cl
Product: CC1=C(C)[SiH](Cl)C=N1.Cl
Barrier: 45.1 ± 0.6 kcal/mol
Reaction energy: +19.8 ± 0.6 kcal/mol

Reactant: CC1=NC[Si@H](Cl)[C@@]1(C)Cl
Product: C=C1C(C)=NC[SiH]1Cl.Cl
Barrier: 49.1 ± 0.6 kcal/mol
Reaction energy: +16.2 ± 0.6 kcal/mol

Reactant: CC1=NC[Si@H](Cl)[C@@]1(C)Cl
Product: CC1=NC[Si](Cl)=C1C.Cl
Barrier: 66.1 ± 2.1 kcal/mol
Reaction energy: +36.2 ± 0.6 kcal/mol

Reactant: CC1=NC[Si@H](Cl)[C@@]1(C)Cl
Product: C=C1NC[Si@H](Cl)[C@@]1(C)Cl
Barrier: 68.0 ± 0.6 kcal/mol
Reaction energy: +8.1 ± 0.6 kcal/mol

Reactant: CC1=NC[Si@H](Cl)[C@@]1(C)Cl
Product: C.CC1=C(Cl)[SiH](Cl)C=N1
Barrier: 77.7 ± 0.6 kcal/mol
Reaction energy: +25.9 ± 0.6 kcal/mol

Reactant: CC1=NC[Si@H](Cl)[C@@]1(C)Cl
Product: C=C=NC[Si@H](Cl)[C@@H](C)Cl
Barrier: 82.0 ± 0.6 kcal/mol
Reaction energy: +26.6 ± 0.6 kcal/mol

Reactant: Brc1ccccn1.C=CO
Product: O=CCC1C=CC=C(Br)N1
Barrier: 27.6 ± 0.7 kcal/mol
Reaction energy: -1.4 ± 0.7 kcal/mol

Reactant: Brc1ccccn1.C=CO
Product: O[C@H]1C[C@H]2C=C[C@@H]1N=C2Br
Barrier: 31.8 ± 0.7 kcal/mol
Reaction energy: -5.7 ± 0.7 kcal/mol

Reactant: Brc1ccccn1.C=CO
Product: O[C@H]1C[C@@]2(Br)C=C[C@@H]1C=N2
Barrier: 31.9 ± 0.7 kcal/mol
Reaction energy: -3.6 ± 0.7 kcal/mol

Reactant: Brc1ccccn1.C=CO
Product: O[C@H]1C[C@]2(Br)C=C[C@H]1C=N2
Barrier: 32.1 ± 0.7 kcal/mol
Reaction energy: -3.4 ± 0.7 kcal/mol

Reactant: Brc1ccccn1.C=CO
Product: O[C@H]1C[C@@H]2C=C[C@@]1(Br)N=C2
Barrier: 33.8 ± 0.7 kcal/mol
Reaction energy: -2.5 ± 0.7 kcal/mol

Reactant: Brc1ccccn1.C=CO
Product: O=CCC1(Br)CC=CC=N1
Barrier: 43.1 ± 0.7 kcal/mol
Reaction energy: -2.1 ± 0.7 kcal/mol

Reactant: Brc1ccccn1.C=CO
Product: O=CCC1C=C(Br)N=CC1
Barrier: 45.0 ± 0.7 kcal/mol
Reaction energy: +2.5 ± 0.7 kcal/mol

Reactant: Brc1ccccn1.C=CO
Product: O=CCC1C=NC(Br)=CC1
Barrier: 46.9 ± 0.7 kcal/mol
Reaction energy: +2.2 ± 0.7 kcal/mol

Reactant: CCC(NC)NON
Product: CC/C=N\ON.CN
Barrier: 50.1 ± 0.6 kcal/mol
Reaction energy: +8.1 ± 0.6 kcal/mol

Reactant: CCC(NC)NON
Product: CC/C=N/C.NON
Barrier: 58.8 ± 0.6 kcal/mol
Reaction energy: +15.5 ± 0.6 kcal/mol

Reactant: CCC(NC)NON
Product: C/C=C/NON.CN
Barrier: 73.8 ± 0.6 kcal/mol
Reaction energy: +20.7 ± 0.6 kcal/mol

Reactant: CS.CSc1ccccn1
Product: CSC1=NC(SC)C=CC1
Barrier: 39.4 ± 0.8 kcal/mol
Reaction energy: +4.6 ± 0.7 kcal/mol

Reactant: CS.CSc1ccccn1
Product: CSC1(SC)C=CCC=N1
Barrier: 43.9 ± 0.8 kcal/mol
Reaction energy: +12.3 ± 0.7 kcal/mol

Reactant: CS.CSc1ccccn1
Product: CSC1=CC(SC)C=CN1
Barrier: 50.9 ± 0.8 kcal/mol
Reaction energy: +8.8 ± 0.7 kcal/mol

Reactant: CS.CSc1ccccn1
Product: CS[C@H]1C=C[C@H](SC)N=C1
Barrier: 51.2 ± 0.8 kcal/mol
Reaction energy: +15.1 ± 0.7 kcal/mol

Reactant: CS.CSc1ccccn1
Product: CSC1=CC(SC)CC=N1
Barrier: 54.9 ± 2.1 kcal/mol
Reaction energy: +11.6 ± 0.7 kcal/mol

Reactant: CS.CSc1ccccn1
Product: CSC1=CCC=CN1SC
Barrier: 66.9 ± 2.1 kcal/mol
Reaction energy: +20.4 ± 0.7 kcal/mol

Reactant: CS.CSc1ccccn1
Product: CSC1(CS)C=CCC=N1
Barrier: 67.5 ± 0.7 kcal/mol
Reaction energy: +11.9 ± 0.7 kcal/mol

Reactant: CC(/C=C/O)NN
Product: C/C=C/C=O.NN
Barrier: 57.7 ± 0.5 kcal/mol
Reaction energy: +6.9 ± 0.5 kcal/mol

Reactant: CC(/C=C/O)NN
Product: CC(CC=O)NN
Barrier: 60.0 ± 0.5 kcal/mol
Reaction energy: -9.9 ± 0.5 kcal/mol

Reactant: CC(/C=C/O)NN
Product: C[C@H]1[C@H](CO)N1N
Barrier: 65.0 ± 0.5 kcal/mol
Reaction energy: +9.2 ± 0.5 kcal/mol

Reactant: CC(/C=C/O)NN
Product: C#CC(C)NN.O
Barrier: 82.5 ± 0.5 kcal/mol
Reaction energy: +24.8 ± 0.5 kcal/mol